Loss of hydrogen chloride, calculated (electronic energies, gas phase; relative to separate molecules; closed-shell steps only)

barrier in kcal/mol
- C=C[C@H](Br)[C@@H](CC)[C@H](N)Cl → C=C[C@H](Br)[C@H](C=N)CC.Cl: 24.7 ± 0.7
- C=COC(/C=C\Br)CCl → C=COC(=C)/C=C\Br.Cl: 64.7 ± 0.6
- C/C=N/C(=C=C=NC)C(O)Cl → C/C=N/C(=C=C=NC)C=O.Cl: 35.1 ± 0.8
- C=COC(/C=C/F)CCl → C=COC(=C)/C=C/F.Cl: 67.5 ± 0.6
- C/C=C(/C)OCl.NCC[SiH2]N → C/C=C(/C)[O-].Cl.NCC[SiH]=[NH2+]: 18.7 ± 2.1
- C=CO[C@H](Cl)[C@](N)(Cl)CC → C=COC(Cl)/C(N)=C/C.Cl: 27.6 ± 0.7
- ON(CCl)NN1CC1 → Cl.OC/N=N/N1CC1: 39.9 ± 0.6
- C=COC(Cl)/C=C/C(F)(F)F → C=COC=C=CC(F)(F)F.Cl: 60.7 ± 0.8
- CCC(Cl)OCSC → C/C=C/OCSC.Cl: 44.6 ± 0.6
- CC1C=NC(Cl)(Cl)C1=O → CC1=CN=C(Cl)C1=O.Cl: 39.5 ± 0.6
- C=C[C@H](Br)[C@@H](CC)[C@H](N)Cl → C=CC(Br)/C(=C\N)CC.Cl: 70.5 ± 0.7
- CCC(=O)C(C)(Cl)ON → C=C(ON)C(=O)CC.Cl: 39.9 ± 0.6
- NNC1=CCC(Cl)C1=C=S → Cl.NNC1=CC=CC1=C=S: 44.0 ± 0.8
- C[C@H](F)[C@H](C)Cl → C=CC(C)F.Cl: 61.4 ± 0.4
- FC1=C(Cl)C(Cl)OCC1 → Cl.F[C@]12C[C@H]1OC=C2Cl: 56.4 ± 0.6